Calculated reactions, lowest barriers found (electronic energies, gas phase; closed-shell steps only; machine-learned potential, ±3 kJ/mol)

Start: C=C(CC)N[C@@H]1C[C@H]1Cl

| product | reaction energy (kJ/mol) | barrier (kJ/mol) | kind |
|---|---|---|---|
| C=C(CC)/N=C/CCCl | -50 | 241 |  |